Calculated reactions, lowest barriers found (electronic energies, gas phase; relative to the pair in contact; products in contact)

From Nc1ccc(C2=CC2)cc1.[NH4+]
→ N.[NH2+]=C1C=CC(=C2CC2)C=C1: barrier 5.4 ± 0.8 kcal/mol; ΔE = -15.2 ± 0.8 kcal/mol

* * *

From CC(C)C1=CC1.[N-]=[N+]=[N-]
→ CC(C)[C@]12C[C@H]1[N-]N=N2: barrier 20.2 ± 0.7 kcal/mol; ΔE = -27.0 ± 0.8 kcal/mol
→ C=C(/C=N\N=[N-])C(C)C: barrier 34.3 ± 0.7 kcal/mol; ΔE = 2.6 ± 0.6 kcal/mol
→ C=C(/C=N/N=[N-])C(C)C: barrier 34.9 ± 0.6 kcal/mol; ΔE = -2.9 ± 0.7 kcal/mol
→ C=C/C(=N/N=[N-])C(C)C: barrier 40.8 ± 0.6 kcal/mol; ΔE = -4.2 ± 0.7 kcal/mol

* * *

From C1=C(C2CCC2)C1.[N-]=[N+]=[N-]
→ C1CC([C@]23C[C@H]2N=N[N-]3)C1: barrier 20.5 ± 0.7 kcal/mol; ΔE = -26.9 ± 0.8 kcal/mol
→ C=C(/C=N/N=[N-])C1CCC1: barrier 34.7 ± 0.7 kcal/mol; ΔE = -2.8 ± 0.7 kcal/mol
→ C=C(/C=N\N=[N-])C1CCC1: barrier 35.3 ± 0.7 kcal/mol; ΔE = -1.1 ± 0.7 kcal/mol
→ C=C/C(=N\N=[N-])C1CCC1: barrier 38.3 ± 0.7 kcal/mol; ΔE = -5.8 ± 0.7 kcal/mol
→ C=C/C(=N/N=[N-])C1CCC1: barrier 51.4 ± 0.7 kcal/mol; ΔE = -4.5 ± 0.7 kcal/mol

* * *

From C1=CC1.[N-]=[N+]=[N-]
→ C1[C@H]2N=N[N-][C@@H]12: barrier 19.4 ± 0.4 kcal/mol; ΔE = -27.9 ± 0.5 kcal/mol
→ C=C/C=N/N=[N-]: barrier 35.1 ± 0.4 kcal/mol; ΔE = -8.8 ± 0.4 kcal/mol
→ C=C/C=N\N=[N-]: barrier 35.6 ± 0.4 kcal/mol; ΔE = -8.1 ± 0.4 kcal/mol

* * *

From NCC1=CC1.[N-]=[N+]=[N-]
→ NC[C@]12C[C@H]1[N-]N=N2: barrier 19.1 ± 0.6 kcal/mol; ΔE = -28.3 ± 0.7 kcal/mol
→ C=C(/C=N/N=[N-])CN: barrier 35.3 ± 0.6 kcal/mol; ΔE = -5.5 ± 0.6 kcal/mol
→ C=C/C(CN)=N\N=[N-]: barrier 39.6 ± 0.7 kcal/mol; ΔE = -6.7 ± 0.6 kcal/mol

* * *

From C1=C(C2CC2)C1.[BH4-]
→ [BH3-]C1(C2CC2)CC1: barrier 23.8 ± 0.5 kcal/mol; ΔE = -46.8 ± 0.5 kcal/mol
→ B.C1C[C-]1C1CC1: barrier 25.7 ± 0.5 kcal/mol; ΔE = 22.0 ± 0.5 kcal/mol
→ B.CC[CH-]C1=CC1: barrier 33.6 ± 0.5 kcal/mol; ΔE = 19.3 ± 0.5 kcal/mol
→ [BH3-]CC(=C)C1CC1: barrier 38.1 ± 0.5 kcal/mol; ΔE = -54.3 ± 0.5 kcal/mol
→ B.[CH-]=C(C)C1CC1: barrier 39.3 ± 0.5 kcal/mol; ΔE = 18.1 ± 0.5 kcal/mol

* * *

From C1=C(C2CO2)C1.[BH4-]
→ B.CC([O-])C1=CC1: barrier 19.2 ± 0.5 kcal/mol; ΔE = 1.2 ± 0.5 kcal/mol
→ B.[O-]CC=C1CC1: barrier 19.7 ± 0.5 kcal/mol; ΔE = -0.9 ± 0.5 kcal/mol
→ B.C1C[C-]1C1CO1: barrier 20.1 ± 0.5 kcal/mol; ΔE = 14.8 ± 0.5 kcal/mol
→ B.[O-]CCC1=CC1: barrier 21.7 ± 0.5 kcal/mol; ΔE = 7.8 ± 0.5 kcal/mol
→ B.C/C=[C-]/C1CO1: barrier 34.4 ± 0.5 kcal/mol; ΔE = 6.5 ± 0.5 kcal/mol
→ C=CC1=CC1.[BH3-]O: barrier 35.9 ± 0.5 kcal/mol; ΔE = -41.7 ± 0.5 kcal/mol
→ B.[CH2-]C(O)C1=CC1: barrier 45.9 ± 0.5 kcal/mol; ΔE = 35.1 ± 2.1 kcal/mol

* * *

From CC1=CC1.[BH4-]
→ B.C[C-]1CC1: barrier 21.8 ± 0.3 kcal/mol; ΔE = 20.9 ± 0.3 kcal/mol
→ [BH3-]CC(=C)C: barrier 35.4 ± 0.4 kcal/mol; ΔE = -59.0 ± 0.3 kcal/mol
→ B.C/[C-]=C/C: barrier 37.1 ± 0.3 kcal/mol; ΔE = 13.0 ± 0.4 kcal/mol
→ [BH3-]C(C)C=C: barrier 38.1 ± 0.4 kcal/mol; ΔE = -57.2 ± 0.4 kcal/mol